Ring closure (ring of 4), calculated barrier and reaction energy (electronic energies, gas phase; closed-shell steps only; machine-learned potential)

barrier, reaction energy in kJ/mol
C/C=C/C(=C=O)CCl>>CC1C=C(CCl)C1=O  128 ± 2  3 ± 2
C=C(Br)C(=C)PC>>CPC1=C(Br)CC1  170 ± 2  20 ± 2
[BH3-]OC(/C=C/C(=C)C)=[O+]\C>>[BH3-]O/C(=[O+]\C)C1C=C(C)C1  189 ± 3  48 ± 3
C=C(O)/C(F)=C(/CC)ON>>CCC1(ON)CC(O)=C1F  213 ± 3  30 ± 3
CC(=C/O)/C=C1/CO1>>CC1=C[C@]2(CO2)[C@@H]1O  247 ± 2  11 ± 1
C=C/C(CCO)=N\C>>CN1CC=C1CCO  264 ± 2  69 ± 2